Calculated relative energies of isomers, kcal/mol (electronic energies, gas phase; best shapes found; machine-learned potential, ±0.6 kcal/mol)

| isomer | energy |
|---|---|
| C=C(C)C(=O)NCC | 0.0 |
| C=C(C)/C(O)=N\CC | 15.0 |
| C/C=[NH+]/C([O-])=C(C)C | 35.2 |
| CCNC(O)=C1CC1 | 43.6 |
| C=C1CC1(O)NCC | 51.7 |